Calculated reaction path (electronic energies, gas phase; machine-learned potential, ±0.04 eV)

COc1ccc(CC(O)C#N)cc1 → COc1ccc(/C=C/C#N)cc1.O (loss of water)

Reactant (Å):
C -1.8 -1.5 -1.9
O -1.7 -2.5 -0.9
C -2.3 -2.0 -3.1
N -2.6 -2.5 -4.2
C -0.5 -0.7 -2.1
C -0.1 0.0 -0.9
C -0.6 1.3 -0.5
C -0.2 1.9 0.6
C 0.7 1.4 1.5
O 1.0 2.1 2.6
C 2.0 1.5 3.5
C 1.2 0.1 1.2
C 0.8 -0.5 0.0
H -2.6 -0.8 -1.5
H -1.1 -3.1 -1.2
H 0.2 -1.4 -2.4
H -0.7 -0.0 -2.9
H -1.3 1.7 -1.2
H -0.6 2.9 0.8
H 2.9 1.4 3.0
H 2.1 2.3 4.3
H 1.6 0.6 3.9
H 1.9 -0.4 1.8
H 1.3 -1.5 -0.2

Transition state (Å), 3.07 eV above it:
C -1.5 -1.7 -1.8
O -0.2 -3.1 -1.8
C -2.3 -2.1 -3.0
N -3.0 -2.4 -3.9
C -0.5 -0.7 -2.0
C -0.1 0.1 -0.8
C -0.5 1.5 -0.7
C -0.1 2.2 0.4
C 0.5 1.6 1.5
O 0.8 2.4 2.5
C 1.6 1.9 3.6
C 0.9 0.3 1.4
C 0.5 -0.5 0.3
H -1.9 -2.0 -0.9
H -0.3 -3.7 -2.6
H 0.2 -1.9 -2.1
H -0.6 -0.2 -2.9
H -1.0 1.9 -1.5
H -0.4 3.3 0.5
H 2.5 1.5 3.3
H 1.7 2.7 4.3
H 1.0 1.0 4.0
H 1.4 -0.2 2.2
H 0.8 -1.5 0.2

Product (Å), at +0.02 eV:
C -1.2 -1.5 -2.4
O 0.8 -3.7 -0.5
C -1.7 -2.1 -3.6
N -2.1 -2.6 -4.5
C -1.2 -0.2 -2.1
C -0.7 0.4 -0.9
C -0.8 1.8 -0.8
C -0.3 2.5 0.3
C 0.3 1.8 1.3
O 0.8 2.5 2.4
C 1.4 1.8 3.4
C 0.5 0.4 1.2
C 0.0 -0.3 0.1
H -0.7 -2.3 -1.7
H 0.5 -4.6 -0.3
H 1.6 -3.7 -1.0
H -1.7 0.4 -2.8
H -1.3 2.4 -1.6
H -0.4 3.6 0.4
H 2.3 1.3 3.1
H 1.7 2.6 4.2
H 0.8 1.1 3.9
H 1.0 -0.2 2.0
H 0.1 -1.3 0.0

Changing bonds at start, saddle and product (Å; atoms numbered as listed): C1-O2 1.41, 1.85, 3.43; C5-H16 1.09, 1.43, 4.59; O2-H16 2.70, 1.26, 0.96